Calculated reactions and barriers (gas phase, no zero-point energy; reactants and products apart; from a machine-learned potential)

C/C=N/C[CH:1]([F:2])[NH:3]C>>C/C=N/C/[CH:1]=[N:3]/C.[FH:2]
broken C1–F2, N3–H4; formed F2–H4
ΔE = 0.61 ± 0.02 eV; activation energy 1.72 ± 0.02 eV

C/[CH:1]=N/[CH2:2][CH:3](F)[NH:4]C>>C/[N:4]=[CH:3]\F.C[CH2:1]N=[CH2:2]
broken C2–C3, N4–H5; formed C1–H5
ΔE = 1.05 ± 0.02 eV; activation energy 2.69 ± 0.02 eV

CNC(F)C/[N:2]=C/[CH3:1]>>CNC(F)C[NH:2]C=[CH2:1]
broken C1–H3; formed N2–H3
ΔE = 0.18 ± 0.02 eV; activation energy 2.95 ± 0.02 eV

C/C=N/[CH2:1][CH:2](NC)[F:3]>>C/C=N/[CH:1]=[CH:2]/NC.[FH:3]
broken C1–H4, C2–F3; formed F3–H4
ΔE = 0.56 ± 0.02 eV; activation energy 3.25 ± 0.02 eV

CO[C:4]#C[C:3](C)(F)[CH2:2][CH2:1]C>>CO[CH:4]=C=[C:3](C)F.C[CH:1]=[CH2:2]
broken C1–H5, C2–C3; formed C4–H5
ΔE = 0.93 ± 0.03 eV; activation energy 2.35 ± 0.03 eV

CC[CH2:1][C:2](C)(C#COC)[F:3]>>CC/[CH:1]=[C:2](/C)C#COC.[FH:3]
broken C1–H4, C2–F3; formed F3–H4
ΔE = 0.47 ± 0.03 eV; activation energy 2.43 ± 0.03 eV

CCC[C:1](C#COC)([CH3:2])[F:3]>>CCC[C:1](C#COC)=[CH2:2].[FH:3]
broken C1–F3, C2–H4; formed F3–H4
ΔE = 0.58 ± 0.03 eV; activation energy 2.44 ± 0.03 eV

CO[C:3]#[C:2]C(C)(F)CC[CH3:1]>>CO[C:3]1=[CH:2]C(C)(F)CC[CH2:1]1
broken C1–H4; formed C1–C3, C2–H4
ΔE = -2.09 ± 0.03 eV; activation energy 3.05 ± 0.03 eV

CCC[C:1](F)(C#[C:3]OC)[CH3:2]>>CCC[C:1](F)=C=[C:3](OC)[CH3:2]
broken C1–C2; formed C2–C3
ΔE = -0.47 ± 0.03 eV; activation energy 3.69 ± 0.09 eV

CCC[C:1](F)([CH3:2])[C:3]#COC>>CCC[C:1](F)=[CH2:2].COC#[CH:3]
broken C1–C3, C2–H4; formed C3–H4
ΔE = 1.16 ± 0.03 eV; activation energy 4.46 ± 0.03 eV

COC(C)[N:2]=O.O/C=C(\CO)[SH:1]>>COC(C)[NH+:2]([O-])[S:1]/C(=C/O)CO
broken S1–H3; formed S1–N2, H3–N2
ΔE = -0.23 ± 0.04 eV; activation energy 0.74 ± 0.09 eV